Computed reactant, transition state and product (gas phase, electronic energies; ±3 kJ/mol)

C=C(/C=C/C)CC(=N)O → C=C(/C=C/C)CC(N)=O ([1,3] hydrogen shift)

Start (Å)
C -1.69 -0.80 1.67
C -0.97 -0.43 0.60
C 0.24 -1.18 0.23
C 1.04 -0.89 -0.80
C 2.28 -1.65 -1.13
C -1.37 0.76 -0.22
C -0.50 1.97 0.01
N 0.29 2.22 0.97
O -0.66 2.88 -0.98
H -2.58 -0.26 1.95
H -1.41 -1.65 2.27
H 0.48 -2.02 0.87
H 0.81 -0.04 -1.44
H 2.43 -2.48 -0.44
H 2.23 -2.05 -2.14
H 3.16 -1.01 -1.08
H -1.34 0.53 -1.29
H -2.39 1.05 0.01
H 0.30 1.45 1.63
H -0.11 3.63 -0.74

Saddle point (Å), 145 kJ/mol above the start
C -1.70 -0.78 1.67
C -0.99 -0.43 0.58
C 0.23 -1.16 0.22
C 1.03 -0.87 -0.81
C 2.27 -1.63 -1.14
C -1.44 0.71 -0.29
C -0.60 1.94 -0.15
N 0.23 2.28 0.79
O -0.63 2.90 -1.01
H -2.60 -0.26 1.94
H -1.38 -1.60 2.30
H 0.49 -1.99 0.87
H 0.79 -0.03 -1.46
H 2.42 -2.46 -0.45
H 2.22 -2.03 -2.16
H 3.14 -0.98 -1.10
H -1.44 0.43 -1.34
H -2.46 1.00 -0.03
H 0.46 1.70 1.58
H 0.22 3.28 -0.07

Product (Å), -50 kJ/mol from the start
C -1.51 -0.78 1.75
C -0.92 -0.43 0.60
C 0.29 -1.11 0.15
C 0.97 -0.82 -0.97
C 2.20 -1.54 -1.41
C -1.46 0.69 -0.24
C -0.58 1.94 -0.26
N -0.11 2.32 0.96
O -0.36 2.57 -1.27
H -2.41 -0.29 2.10
H -1.11 -1.57 2.37
H 0.65 -1.91 0.79
H 0.62 -0.02 -1.61
H 2.48 -2.32 -0.70
H 2.06 -1.99 -2.39
H 3.04 -0.85 -1.50
H -1.59 0.39 -1.28
H -2.44 0.99 0.14
H -0.14 1.67 1.73
H 0.56 3.07 0.98

Bond lengths, start to saddle to product (Å; atoms in order): O9–H20 0.97, 1.32, 2.49; N8–H20 2.25, 1.32, 1.00


CCC(C)/C(Br)=C(\C)N → C/C=C(\Br)C(C)N.C=C (loss of ethylene)

Start (Å)
C -1.90 1.40 0.07
C -0.99 1.24 -1.14
C -0.05 0.05 -1.04
C 0.75 -0.14 -2.33
C 0.84 0.13 0.17
Br 2.07 1.60 0.14
C 0.87 -0.67 1.26
C -0.06 -1.83 1.46
N 1.80 -0.55 2.28
H -2.59 2.23 -0.06
H -2.49 0.49 0.22
H -1.32 1.57 0.97
H -1.59 1.12 -2.05
H -0.40 2.15 -1.28
H -0.67 -0.84 -0.90
H 0.08 -0.27 -3.17
H 1.37 0.74 -2.52
H 1.41 -1.00 -2.26
H -0.66 -1.67 2.35
H -0.73 -1.99 0.62
H 0.52 -2.74 1.61
H 1.46 -0.84 3.18
H 2.27 0.34 2.32

Saddle point (Å), 270 kJ/mol above the start
C -1.63 1.16 0.28
C -1.23 1.01 -1.05
C 0.42 -0.31 -1.20
C 0.97 0.04 -2.55
C 1.08 -0.07 0.00
Br 2.35 1.35 0.02
C 0.43 -0.34 1.25
C -0.29 -1.67 1.39
N 1.12 -0.02 2.46
H -1.44 2.10 0.79
H -2.49 0.61 0.64
H -0.57 0.45 1.02
H -1.81 0.38 -1.71
H -0.70 1.82 -1.52
H -0.19 -1.20 -1.19
H 0.18 -0.02 -3.30
H 1.39 1.04 -2.56
H 1.76 -0.66 -2.84
H -0.88 -1.66 2.30
H -0.96 -1.86 0.56
H 0.44 -2.48 1.46
H 0.48 -0.03 3.25
H 1.56 0.89 2.41

Product (Å), 132 kJ/mol from the start
C -2.51 1.80 0.01
C -1.89 1.46 -1.12
C 0.97 -0.72 -1.10
C 1.58 -0.45 -2.43
C 1.03 0.03 -0.00
Br 1.96 1.70 -0.02
C 0.39 -0.25 1.33
C -0.49 -1.48 1.32
N 1.44 -0.44 2.34
H -2.14 2.61 0.63
H -3.40 1.29 0.34
H -0.24 0.62 1.56
H -2.26 0.66 -1.74
H -0.99 1.97 -1.44
H 0.42 -1.65 -1.00
H 0.81 -0.45 -3.21
H 2.09 0.51 -2.46
H 2.30 -1.23 -2.69
H -0.94 -1.61 2.30
H -1.30 -1.38 0.59
H 0.09 -2.37 1.10
H 1.02 -0.49 3.26
H 2.06 0.36 2.34

Bond lengths, start to saddle to product (Å; atoms in order): C1–H12 1.09, 1.47, 2.99; C2–C3 1.53, 2.12, 3.60; C7–H12 3.15, 1.29, 1.10